Easiest reactions found, calculated (electronic energies, gas phase; reactants and products apart; closed-shell steps only; ±0.03 eV)

Reactant: C=[O+][O-].Fc1ccc(CCCl)cc1
Product: FC1=C[C@H]2OOC[C@@]2(CCCl)C=C1
Barrier: 0.27 eV
Reaction energy: -1.39 eV

Reactant: C=[O+][O-].Fc1ccc(CCCl)cc1
Product: FC1=CC=C(CCCl)[C@H]2OOC[C@@H]12
Barrier: 0.35 eV
Reaction energy: -1.47 eV

Reactant: C=[O+][O-].Fc1ccc(CCCl)cc1
Product: F[C@]12C=CC(CCCl)=C[C@H]1OOC2
Barrier: 0.37 eV
Reaction energy: -1.44 eV

Reactant: C=[O+][O-].Fc1ccc(CCCl)cc1
Product: OOCc1cc(CCCl)ccc1F
Barrier: 0.53 eV
Reaction energy: -2.26 eV

Reactant: C=[O+][O-].Fc1ccc(CCCl)cc1
Product: C=O.FC1=CC=C(CCCl)[C@H]2O[C@@H]12
Barrier: 0.61 eV
Reaction energy: -2.11 eV

Reactant: C=[O+][O-].Fc1ccc(CCCl)cc1
Product: C=O.FC1=C[C@H]2O[C@@]2(CCCl)C=C1
Barrier: 0.71 eV
Reaction energy: -2.20 eV

Reactant: C=[O+][O-].Fc1ccc(CCCl)cc1
Product: C=O.[O-][Cl+]CCc1ccc(F)cc1
Barrier: 0.84 eV
Reaction energy: -0.31 eV


Reactant: ClCCC1CCC1.O=CO
Product: CCC/C=C/CCl.O=CO
Barrier: 2.72 eV
Reaction energy: -0.19 eV


Reactant: O=CO.SCCCl
Product: OC(O)SCCCl
Barrier: 1.70 eV
Reaction energy: 0.14 eV

Reactant: O=CO.SCCCl
Product: O.O=CSCCCl
Barrier: 1.82 eV
Reaction energy: 0.12 eV

Reactant: O=CO.SCCCl
Product: OC(O)C(S)CCl
Barrier: 3.34 eV
Reaction energy: -0.02 eV


Reactant: ClCCC1CO1.O=CO
Product: O=COCC(O)CCCl
Barrier: 2.58 eV
Reaction energy: -1.21 eV

Reactant: ClCCC1CO1.O=CO
Product: Cl.O=COCCC1CO1
Barrier: 2.61 eV
Reaction energy: 0.14 eV

Reactant: ClCCC1CO1.O=CO
Product: O.O=C[C@H](Cl)C[C@@H]1CO1
Barrier: 3.42 eV
Reaction energy: 0.43 eV


Reactant: CS(=O)(=O)CCCl.O=CO
Product: CS(=O)(=CCCl)OC(O)O
Barrier: 1.97 eV
Reaction energy: 1.84 eV

Reactant: CS(=O)(=O)CCCl.O=CO
Product: C=S(=O)(CCCl)OC(O)O
Barrier: 2.23 eV
Reaction energy: 2.01 eV

Reactant: CS(=O)(=O)CCCl.O=CO
Product: CS(=O)(=O)CC(Cl)C(O)O
Barrier: 3.22 eV
Reaction energy: -0.08 eV


Reactant: CC(Cl)C=O.O=CO
Product: C[C@H](Cl)[C@@H](O)OC=O
Barrier: 0.47 eV
Reaction energy: -0.55 eV

Reactant: CC(Cl)C=O.O=CO
Product: C/C(Cl)=C/OC(O)O
Barrier: 1.64 eV
Reaction energy: 0.30 eV

Reactant: CC(Cl)C=O.O=CO
Product: CCCl.O=COC=O
Barrier: 3.23 eV
Reaction energy: 0.03 eV